Computed reactions and their energies (gas phase, no zero-point energy; relative to separate molecules; products apart, ions in contact; closed-shell steps only; machine-learned potential, ±2 kJ/mol)

From C#C/N=C\S.F/C(S)=C\P
→ C=C=NC=[SH+].F/C([S-])=C\P: reaction energy 72 kJ/mol
→ C#CNC(S)S/C(F)=C/P: reaction energy -49 kJ/mol
→ FC(S)(C=P)/C=C/N=C\S: reaction energy -166 kJ/mol

From COC(N)=C=O
→ COC([O-])=C=[NH2+]: reaction energy -8 kJ/mol
→ NC1(C=O)CO1: reaction energy -51 kJ/mol
→ C=O.NC#CO: reaction energy 148 kJ/mol
→ CO.N=C=C=O: reaction energy 127 kJ/mol

From CC(=S)/N=C/C(C)Br
→ CC1=N[C@@H]([C@@H](C)Br)S1: reaction energy -7 kJ/mol
→ C/C=C\N=C(\C)SBr: reaction energy 21 kJ/mol
→ C/C(S)=N/[C@@H]1C[C@H]1Br: reaction energy 59 kJ/mol
→ Br.C=C/C=N/C(C)=S: reaction energy 79 kJ/mol
→ CC(Br)C/N=C1\CS1: reaction energy 62 kJ/mol
→ CC(=S)N/C=C(/C)Br: reaction energy -39 kJ/mol
→ CC(=S)/N=C/CCBr: reaction energy 7 kJ/mol

From O=C(F)CC=S
→ O=C(F)/C=C/S: reaction energy -17 kJ/mol
→ O=C1CC(F)S1: reaction energy 1 kJ/mol
→ C=CSC(=O)F: reaction energy 1 kJ/mol
→ F.O=C=CC=S: reaction energy 89 kJ/mol
→ OC1(F)C=CS1: reaction energy 99 kJ/mol

From Cc1ncccc1F
→ F[C@@]12C=CC=N[C@@H]1C2: reaction energy 160 kJ/mol
→ Cc1[nH+][c-]ccc1F: reaction energy 191 kJ/mol
→ C[C@@]12N=C[C@H]3[C@@H]1[C@]32F: reaction energy 296 kJ/mol
→ C=C1N=CCC=C1F: reaction energy 117 kJ/mol
→ CC1=NC=C=CC1F: reaction energy 333 kJ/mol

From C=C(C#N)[C@@H](C)[C@@H](C)N
→ C=C1C(=N)N[C@H](C)[C@@H]1C: reaction energy -33 kJ/mol
→ C=CC(C)C(=C)C#N.N: reaction energy 74 kJ/mol
→ C=C=C=N.C=CC(C)N: reaction energy 283 kJ/mol
→ C[C@H]1[C@H](N)CC[C@@H]1C#N: reaction energy -62 kJ/mol